Calculated barriers (gas phase, no zero-point energy; machine-learned potential)

C[C@@H](N)[C@H]1NN1/C=C\Cl

| product | barrier (kcal/mol) | kind |
|---|---|---|
| CC(N)C(=N)/N=C\CCl | 35.5 ± 2.1 |  |
| CC(N)/C=[NH+]/[N-]/C=C\Cl | 42.5 ± 0.6 | ring opening |